Isomers by computed energy, kJ/mol (gas phase, electronic energies; best shapes found; ±3 kJ/mol)

CSC1(C)[SiH2]OC(=S)[SiH2]1  0
C=C([SiH2]OC([SiH3])=S)SC  90
CSC1(C)[SiH2]OC(=[SiH2])S1  138
CSC1CSC(=[SiH2])O[SiH2]1  141
C=C([SiH2]OC(=[SiH2])S)SC  210

---

C=C/C=C/[C@H](Cl)C[C@@H](C)Cl  0
C/C=C/[C@H]1[C@H](Cl)C[C@@]1(C)Cl  12
C=C(Cl)CC(Cl)/C=C/CC  20